Calculated reactions (electronic energies, gas phase; relative to separate molecules; machine-learned potential)

C(=[O:3])[OH:4].NCC1=CC(=O)[CH:2]=[CH:1]C1=O>>NCC1=CC(=O)[CH2:2][CH:1]([O:3]C=[O:4])C1=O
broken O4–H5; formed C1–O3, C2–H5
activation energy 38 ± 1 kcal/mol

N[CH2:2]C1=[CH:1]C(=O)C=CC1=O.O[CH:4]=[O:3]>>N/[CH:2]=C1/C(=O)C=CC(=O)[CH:1]1[CH:4](O)[OH:3]
broken C2–H5; formed C1–C4, H5–O3
activation energy 42 ± 1 kcal/mol

NCC1=CC(=O)[CH:2]=[CH:1]C1=O.O=C[OH:3]>>NCC1=CC(=O)[CH:2]([O:3]C=O)[CH2:1]C1=O
broken O3–H4; formed C1–H4, C2–O3
activation energy 58 ± 1 kcal/mol

C(=[O:3])[OH:4].CC(C)C1=CC(=O)[CH:2]=[CH:1]C1=O>>CC(C)C1=CC(=O)[CH:2]([O:3]C=[O:4])[CH2:1]C1=O
broken O4–H5; formed C1–H5, C2–O3
activation energy 38 ± 1 kcal/mol

C(=[O:3])[OH:4].CC(C)[C:2]1=[CH:1]C(=O)C=CC1=O>>CC(C)[C@H:2]1C(=O)C=CC(=O)[C@@H:1]1[O:3]C=[O:4]
broken O4–H5; formed C1–O3, C2–H5
activation energy 41 ± 1 kcal/mol

C(=[O:3])[OH:4].CC[C:2]1=[CH:1]C(=O)C=CC1=O>>CC[C:2]1([O:3]C=[O:4])C(=O)C=CC(=O)[CH2:1]1
broken O4–H5; formed C1–H5, C2–O3
activation energy 36 ± 1 kcal/mol

C(=[O:3])[OH:4].CCC1=CC(=O)[CH:2]=[CH:1]C1=O>>CCC1=CC(=O)[CH:2]([O:3]C=[O:4])[CH2:1]C1=O
broken O4–H5; formed C1–H5, C2–O3
activation energy 37 ± 1 kcal/mol

CCC1=CC(=O)C=C[C:2]1=[O:1].O=C[OH:3]>>CCC1=CC(=O)C=C[C:2]1([OH:1])[O:3]C=O
broken O3–H4; formed O1–H4, C2–O3
activation energy 38 ± 1 kcal/mol

C(=[O:3])[OH:4].CC[C:2]1=[CH:1]C(=O)C=CC1=O>>CC[C@H:2]1C(=O)C=CC(=O)[C@@H:1]1[O:3]C=[O:4]
broken O4–H5; formed C1–O3, C2–H5
activation energy 41 ± 1 kcal/mol

C(=[O:3])[OH:4].O=C1C(c2cccs2)=CC(=O)[CH:2]=[CH:1]1>>O=C1C(c2cccs2)=CC(=O)[CH:2]([O:3]C=[O:4])[CH2:1]1
broken O4–H5; formed C1–H5, C2–O3
activation energy 37 ± 1 kcal/mol

O=C1C=CC(=O)[C:2](c2cccs2)=[CH:1]1.O=C[OH:3]>>O=C[O:3][C@@H:1]1C(=O)C=CC(=O)[C@H:2]1c1cccs1
broken O3–H4; formed C1–O3, C2–H4
activation energy 63 ± 1 kcal/mol

O=C1C(c2cccs2)=CC(=[O:2])C=[CH:1]1.O[CH:4]=[O:3]>>O=C1C(c2cccs2)=CC2=C[C@@H:1]1[O:3][C@H:4](O)[O:2]2
formed C1–O3, O2–C4
activation energy 74 ± 1 kcal/mol

C(=[O:3])[OH:4].O=C1C=C[C:2](=[O:1])C=C1>>O=C1C=C[C:2]([OH:1])([O:3]C=[O:4])C=C1
broken O4–H5; formed O1–H5, C2–O3
activation energy 14 ± 1 kcal/mol

C(=[O:3])[OH:4].O=C1C=CC(=O)[CH:2]=[CH:1]1>>O=C1C=CC(=O)[CH:2]([O:3]C=[O:4])[CH2:1]1
broken O4–H5; formed C1–H5, C2–O3
activation energy 38 ± 1 kcal/mol

C(=[O:3])[OH:4].O=C1C=CC(=O)C(C[C:1]#[CH:2])=C1>>O=C1C=CC(=O)C(C/[CH:1]=[CH:2]/[O:3]C=[O:4])=C1
broken O4–H5; formed C1–H5, C2–O3
activation energy 35 ± 1 kcal/mol

O=C1C=CC(=O)C([CH2:1]C#[CH:2])=C1.O[CH:4]=[O:3]>>O=C1C=CC(=O)C([CH:1]=C=[CH:2][CH:4](O)[OH:3])=C1
broken C1–H5; formed C2–C4, H5–O3
activation energy 37 ± 1 kcal/mol

C#CCC1=CC(=O)[CH:2]=[CH:1]C1=O.O=C[OH:3]>>C#CCC1=CC(=O)[CH:2]([O:3]C=O)[CH2:1]C1=O
broken O3–H4; formed C1–H4, C2–O3
activation energy 56 ± 1 kcal/mol

C(=[O:3])[OH:4].CC(=O)CC1=CC(=O)[CH:2]=[CH:1]C1=O>>CC(=O)CC1=CC(=O)[CH:2]([O:3]C=[O:4])[CH2:1]C1=O
broken O4–H5; formed C1–H5, C2–O3
activation energy 36 ± 1 kcal/mol

O=C1C=CC(=O)[CH:2]=[CH:1]1.[N+](#[CH:3])[O-:4]>>O=C1C=CC(=O)[C@H:2]2[C@@H:1]1[O:4]N=[CH:3]2
formed C1–O4, C2–C3
activation energy 10 ± 1 kcal/mol

O=C1C=C[C:2](=[O:1])C=C1.[N+](#[CH:3])[O-:4]>>O=C1C=C[C:2]2(C=C1)[O:1][CH:3]=N[O:4]2
formed O1–C3, C2–O4
activation energy 14 ± 1 kcal/mol

O=C1C=CC(=[O:1])C=C1.[O-][N+]#[CH:2]>>O=[N+]=[CH:2][O:1]c1ccc([O-])cc1
formed O1–C2
activation energy 27 ± 2 kcal/mol

O=C1C=CC(=[O:1])C=[CH:2]1.[N+](#[CH:3])[O-:4]>>O=C1C=CC([OH:1])=C[CH:2]1[O:4][N+]#[C-:3]
broken C3–H5; formed O1–H5, C2–O4
activation energy 33 ± 1 kcal/mol

NCC1=CC(=O)[CH:2]=[CH:1]C1=O.[N+](#[CH:3])[O-:4]>>NCC1=CC(=O)[C@H:2]2[C@@H:1](C1=O)[O:4]N=[CH:3]2
formed C1–O4, C2–C3
activation energy 10 ± 1 kcal/mol

NCC1=CC(=O)[CH:2]=[CH:1]C1=O.[N+](#[CH:3])[O-:4]>>NCC1=CC(=O)[C@@H:2]2[C@H:1](C1=O)[CH:3]=N[O:4]2
formed C1–C3, C2–O4
activation energy 10 ± 1 kcal/mol

C#[N+:2][O-:3].O=C1C=CC(=O)C(C[NH2:1])=C1>>C#[N:2].O=C1C=CC(=O)C(C[NH2+:1][O-:3])=C1
broken N2–O3; formed N1–O3
activation energy 52 ± 1 kcal/mol

NC(=O)C1=CC(=O)C=C[C:2]1=[O:1].[N+](#[CH:3])[O-:4]>>NC(=O)C1=CC(=O)C=C[C:2]12[O:1][CH:3]=N[O:4]2
formed O1–C3, C2–O4
activation energy 16 ± 1 kcal/mol

NC(C1=[CH:1]C(=O)C=CC1=O)=[O:2].[N+](#[CH:3])[O-:4]>>NC1=C2C(=O)C=CC(=O)[CH:1]2[O:4]N=[CH:3][O:2]1
formed C1–O4, O2–C3
activation energy 24 ± 1 kcal/mol

O=C1C=CC(=O)C([C:1](=O)[NH2:2])=C1.[N+](#[CH:3])[O-:4]>>O=C1C=CC(=O)C([C:1](=O)[O:4]/N=[CH:3]\[NH2:2])=C1
broken C1–N2; formed C1–O4, N2–C3
activation energy 24 ± 1 kcal/mol

O=C1C=CC(=O)[C:2](c2cccs2)=[CH:1]1.[N+](#[CH:3])[O-:4]>>O=C1C=CC(=O)[C@@:2]2(c3cccs3)[C@@H:1]1[O:4]N=[CH:3]2
formed C1–O4, C2–C3
activation energy 13 ± 1 kcal/mol

O=C1C=C[C:2](=[O:1])C(c2cccs2)=C1.[N+](#[CH:3])[O-:4]>>O=C1C=C[C:2]2(C(c3cccs3)=C1)[O:1][CH:3]=N[O:4]2
formed O1–C3, C2–O4
activation energy 13 ± 1 kcal/mol

N#CC[C:2]1=[CH:1]C(=O)C=CC1=O.[N+](#[CH:3])[O-:4]>>N#CC[C@:2]12C(=O)C=CC(=O)[C@H:1]1[CH:3]=N[O:4]2
formed C1–C3, C2–O4
activation energy 11 ± 1 kcal/mol

N#CCC1=CC(=O)C=C[C:2]1=[O:1].[N+](#[CH:3])[O-:4]>>N#CCC1=CC(=O)C=C[C:2]12[O:1][CH:3]=N[O:4]2
formed O1–C3, C2–O4
activation energy 15 ± 1 kcal/mol

O=C1C=CC(=O)C(C[C:1]#[N:2])=C1.[N+](#[CH:3])[O-:4]>>O=C1C=CC(=O)C(C[c:1]2[n:2][cH:3]n[o:4]2)=C1
formed C1–O4, N2–C3
activation energy 16 ± 1 kcal/mol

N#CCC1=CC(=O)C=CC1=O.[N+](#[CH:1])[O-:2]>>N#CCC1=CC(=O)C=CC1=O.[N+](#[C-:1])[OH:2]
broken C1–H3; formed O2–H3
activation energy 46 ± 1 kcal/mol